Calculated reactions, lowest barriers found (gas phase, no zero-point energy; products apart, ions in contact; machine-learned potential)

C[C@H]1CCO[C@]1(F)[SiH3]
- C[C@H]1CCO[C@H]1[SiH2]F: activation energy 19.7 ± 0.6 kcal/mol; energy change -40.7 ± 0.6 kcal/mol
- CC1CCOC1=[SiH2].F: activation energy 55.1 ± 0.6 kcal/mol; energy change 36.0 ± 0.6 kcal/mol  (loss of hydrogen fluoride)
- C=C[C@H](C)[C@@](O)(F)[SiH3]: activation energy 85.9 ± 0.6 kcal/mol; energy change 10.5 ± 0.6 kcal/mol
- C/C(CCO)=C(/F)[SiH3]: activation energy 89.4 ± 0.6 kcal/mol; energy change 15.2 ± 0.6 kcal/mol

CCC(C)(Cl)C(=C=S)C#N
- C=C(CC)C(=C=S)C#N.Cl: activation energy 45.4 ± 0.7 kcal/mol; energy change 16.4 ± 0.7 kcal/mol  (loss of hydrogen chloride)
- C/C=C(/C)Cl.N#CC#CS: activation energy 54.1 ± 0.7 kcal/mol; energy change 37.4 ± 0.7 kcal/mol
- C=C(Cl)CC.N#CC#CS: activation energy 57.2 ± 0.7 kcal/mol; energy change 40.0 ± 0.7 kcal/mol
- C=C(Cl)CC.N=C=C=C=S: activation energy 65.1 ± 0.7 kcal/mol; energy change 41.0 ± 0.7 kcal/mol

C[C@](N)(O)[C@@H]1N[C@@H]1O
- CC(=O)[C@@H]1N[C@@H]1O.N: activation energy 41.9 ± 0.6 kcal/mol; energy change 3.9 ± 0.6 kcal/mol  (loss of ammonia)
- CC(=N)[C@@H]1N[C@@H]1O.O: activation energy 54.8 ± 0.6 kcal/mol; energy change 9.6 ± 0.6 kcal/mol  (loss of water)
- CC(N)(O)C(=N)CO: activation energy 65.5 ± 0.6 kcal/mol; energy change -17.6 ± 0.6 kcal/mol
- C[C@](N)(O)[C@H]1C=N1.O: activation energy 69.9 ± 0.6 kcal/mol; energy change 22.3 ± 0.6 kcal/mol  (loss of water)

F[C@H]1O[C@@H]2S[C@H]12
- O=C[C@@H]1S[C@H]1F: activation energy 40.0 ± 0.5 kcal/mol; energy change -16.1 ± 0.5 kcal/mol
- O=CS/C=C/F: activation energy 43.2 ± 2.0 kcal/mol; energy change -19.5 ± 0.5 kcal/mol
- FC1OC=C1S: activation energy 47.8 ± 0.4 kcal/mol; energy change 3.5 ± 0.4 kcal/mol
- FC1OCC1=S: activation energy 49.0 ± 0.5 kcal/mol; energy change -2.6 ± 0.4 kcal/mol
- FC1O[S+]2[CH-]C12: activation energy 49.7 ± 0.5 kcal/mol; energy change 34.1 ± 0.5 kcal/mol  ([1,2] shift of a group)
- F[C@H]1O[C@H]1C=S: activation energy 51.3 ± 0.5 kcal/mol; energy change 0.0 ± 0.4 kcal/mol
- FC1=CC(S)O1: activation energy 74.4 ± 2.1 kcal/mol; energy change 3.6 ± 0.4 kcal/mol

CNC(=O)C(C)(F)NCCl
- C=[NH+]C(C)(F)C(=O)NC.[Cl-]: activation energy 26.2 ± 0.7 kcal/mol; energy change 12.8 ± 0.7 kcal/mol  (dissociation)
- C/N=C([O-])/C(C)=[NH+]\CCl.F: activation energy 31.5 ± 0.7 kcal/mol; energy change 46.8 ± 0.7 kcal/mol  (loss of hydrogen fluoride)
- C/N=C(/O)C(C)(F)NCCl: activation energy 54.1 ± 0.7 kcal/mol; energy change 20.4 ± 0.7 kcal/mol  ([1,3] hydrogen shift)
- CNC(=O)/C(C)=N\CCl.F: activation energy 54.4 ± 0.7 kcal/mol; energy change 18.0 ± 0.7 kcal/mol  (loss of hydrogen fluoride)

CN1CC(C(=O)S)CO1
- CN1CC(C(O)=S)CO1: activation energy 31.3 ± 0.6 kcal/mol; energy change 1.9 ± 0.6 kcal/mol  ([1,3] hydrogen shift)
- C=NCC(CO)C(=O)S: activation energy 56.4 ± 0.6 kcal/mol; energy change -25.9 ± 0.6 kcal/mol
- CN1CC(=C=O)CO1.S: activation energy 67.0 ± 0.6 kcal/mol; energy change 34.3 ± 0.6 kcal/mol  (loss of hydrogen sulfide)
- CN1C/C(=C(\O)S)CO1: activation energy 71.2 ± 0.6 kcal/mol; energy change 16.5 ± 0.6 kcal/mol  ([1,3] hydrogen shift)
- CN1CCCO1.O=C=S: activation energy 74.6 ± 0.6 kcal/mol; energy change -6.7 ± 0.6 kcal/mol